[1,3] hydrogen shift: 15 computed examples (gas phase, electronic energies; closed-shell steps only; from a machine-learned potential, ±0.6 kcal/mol)

(reaction energy, barrier; kcal/mol)
CO/C(C(=N)O)=C(\C)F>>CO/C(C(N)=O)=C(\C)F  -12.5  33.1
N=C(O)CC(=O)O>>NC(=O)CC(=O)O  -12.8  34.1
N=C(O)CCCl>>NC(=O)CCCl  -11.9  34.5
OC1=NCCC1F>>O=C1NCCC1F  -10.7  42.0
C=NC(=O)NNCC>>C=[NH+]/C([O-])=N/NCC  20.9  45.3
CC/C=C(/N)O>>CCCC(N)=O  -24.4  46.4
NC1=N[C@H]2C[C@@H]2SC1>>N=C1CS[C@H]2C[C@@H]2N1  1.2  47.4
CS(=O)C1CN=NN1>>[CH2-][S+](O)C1CN=NN1  27.6  50.0
C=NCC(C)(C)C(=C)O>>C=NCC(C)(C)C(C)=O  -11.2  56.8
CC1CC(=S)N=CO1>>CC1C=C(S)N=CO1  7.0  58.4
C=C(O)C(C)(C)N(C)C>>CC(=O)C(C)(C)N(C)C  -8.3  61.1
C=CC(O)C/C=C\S>>C=CC(O)CCC=S  2.3  63.6
C=C(CN)C(=C)NC>>C=C(CN)/C(C)=N\C  0.5  65.3
C=C1NC(=O)[C@H](F)[C@H](C)[C@H]1Br>>CC1=NC(=O)[C@H](F)[C@H](C)[C@H]1Br  6.8  71.9
CC1=C(S)CCN1>>C=C1[NH2+]CC[C-]1S  54.9  76.8